Substituent effects on [R]C#N with vinyl alcohol (addition), calculated (electronic energies, gas phase; relative to separate molecules; lowest routes found; ±0.5 kcal/mol)

R = ethyl: C=CO.CCC#N → C=COC(=N)CC

R,barrier / kcal/mol,reaction energy / kcal/mol
methoxy,43.4,-23.5
hydroxy,45.3,-26.2
amino,46.5,-17.8
aminomethyl,49.9,-10.1
bromo,51.1,-16.8
trifluoromethyl,51.5,-17.0
ethyl,51.5,-7.1
cyclopropyl,51.9,-7.7
carboxy,52.1,-14.9
methylsulfonyl,53.3,-17.9
dihydroxyboryl,53.3,-0.6
acetyl,53.7,-11.1
H,55.0,-9.4